Computed activation energies (gas phase, electronic energies; relative to separate molecules; machine-learned potential, ±0.03 eV)

reactant: C=C(C)C(C)Br.[CH2-][S+](C)C
product: C/C=C(/C)CC[S+](C)C.[Br-]
barrier: 1.05 eV

reactant: C=C(C)C(C)Br.[CH2-][S+](C)C
product: CC(Br)C1(C)CC1.CSC
barrier: 1.15 eV